Easiest reactions found, calculated (gas phase, no zero-point energy; products apart; closed-shell steps only; from a machine-learned potential)

Reactant: C#CCN(C)C
Product: C=C=C.C=NC
Barrier: 46.8 ± 0.4 kcal/mol
Reaction energy: +13.8 ± 0.4 kcal/mol

Reactant: C#CCN(C)C
Product: C[N+]1(C)C=[C-]C1
Barrier: 57.8 ± 0.4 kcal/mol
Reaction energy: +51.7 ± 0.4 kcal/mol

Reactant: C#CCN(C)C
Product: C=C1CN(C)C1
Barrier: 60.0 ± 2.0 kcal/mol
Reaction energy: -8.6 ± 0.4 kcal/mol

Reactant: C#CCN(C)C
Product: C#CN(C)CC
Barrier: 138.2 ± 0.6 kcal/mol
Reaction energy: -0.6 ± 0.4 kcal/mol

---

Reactant: CS(=O)(=O)C#CCc1ccc(N)cc1
Product: CS(=O)(=O)C#CCC1=CCC(=N)C=C1
Barrier: 81.6 ± 1.0 kcal/mol
Reaction energy: +26.7 ± 1.0 kcal/mol

---

Reactant: CS(=O)(=O)CC#C[N+](=O)[O-]
Product: CS(=O)(O)=CC#C[N+](=O)[O-]
Barrier: 54.1 ± 0.7 kcal/mol
Reaction energy: +31.7 ± 0.7 kcal/mol

Reactant: CS(=O)(=O)CC#C[N+](=O)[O-]
Product: CS(=O)([O-])=CC#C[N+](=O)O
Barrier: 57.9 ± 0.7 kcal/mol
Reaction energy: +16.2 ± 0.7 kcal/mol

Reactant: CS(=O)(=O)CC#C[N+](=O)[O-]
Product: CS(=O)(=O)CC#CON=O
Barrier: 61.6 ± 0.7 kcal/mol
Reaction energy: -9.1 ± 0.7 kcal/mol

---

Reactant: C#CCS(C)(=O)=O
Product: C#CC=S(C)(=O)O
Barrier: 58.2 ± 0.5 kcal/mol
Reaction energy: +38.5 ± 0.5 kcal/mol

Reactant: C#CCS(C)(=O)=O
Product: C#CCS(=C)(=O)O
Barrier: 64.3 ± 0.5 kcal/mol
Reaction energy: +47.0 ± 0.5 kcal/mol

Reactant: C#CCS(C)(=O)=O
Product: C=C=CC.O=S=O
Barrier: 71.1 ± 0.6 kcal/mol
Reaction energy: -3.5 ± 0.5 kcal/mol

Reactant: C#CCS(C)(=O)=O
Product: CS1(=O)=CC=CO1
Barrier: 96.1 ± 0.5 kcal/mol
Reaction energy: +20.8 ± 0.5 kcal/mol

Reactant: C#CCS(C)(=O)=O
Product: C=S1(=O)CC=CO1
Barrier: 100.9 ± 0.6 kcal/mol
Reaction energy: +23.2 ± 0.5 kcal/mol

---

Reactant: C#CC#CCc1ccc(C)cc1
Product: Cc1ccc2c(c1)C=C=C=CC2
Barrier: 102.9 ± 0.5 kcal/mol
Reaction energy: +4.7 ± 0.5 kcal/mol

---

Reactant: CCC#CCC(N)=O
Product: CCC#CCC(=N)O
Barrier: 46.8 ± 0.6 kcal/mol
Reaction energy: +11.6 ± 0.6 kcal/mol

Reactant: CCC#CCC(N)=O
Product: C=C=CCC.N=C=O
Barrier: 60.5 ± 0.6 kcal/mol
Reaction energy: +19.4 ± 0.6 kcal/mol

Reactant: CCC#CCC(N)=O
Product: CCC#C/C=C(\N)O
Barrier: 62.2 ± 0.6 kcal/mol
Reaction energy: +17.8 ± 0.6 kcal/mol

Reactant: CCC#CCC(N)=O
Product: CCc1ccc(N)o1
Barrier: 75.1 ± 0.6 kcal/mol
Reaction energy: -11.6 ± 0.6 kcal/mol

Reactant: CCC#CCC(N)=O
Product: CC#CCC.N=C=O
Barrier: 87.1 ± 0.6 kcal/mol
Reaction energy: +15.9 ± 0.6 kcal/mol